Loss of chloromethane, calculated (gas phase, no zero-point energy; closed-shell steps only)

barrier in kJ/mol
NP(CCl)N=C=O>>CCl.N=PN=C=O  352 ± 2
ClCN1CCN=N1>>C1=NN=NC1.CCl  349 ± 9
N=C(O)CCl>>CCl.N=C=O  364 ± 1
COC1(Cl)[C@H](C)[C@H]1C>>CCl.C[C@H]1C(=O)[C@@H]1C  345 ± 2
N=C(O)CCl>>CCl.N#CO  454 ± 2